Computed barriers and reaction energies (electronic energies, gas phase; reactants and products apart; closed-shell steps only; from a machine-learned potential, ±0.7 kcal/mol)

CC#CC[NH2:1].C[P:3](C)(C)=[CH2:2]>>CC#CC[NH:1][P:3](C)(C)(C)[CH3:2]
broken N1-H4; formed N1-P3, H4-C2
Ea = 20.4 kcal/mol, energy change -6.9 kcal/mol

C[C:2]#[C:1]CN.C[P:4](C)(C)=[CH2:3]>>C[C:2]1=[C:1](CN)[CH2:3][P:4]1(C)(C)C
formed C1-C3, C2-P4
Ea = 28.9 kcal/mol, energy change -24.0 kcal/mol

C1CC1C[NH2:1].C[P:3](C)(C)=[CH2:2]>>C[P:3](C)(C)([NH:1]CC1CC1)[CH3:2]
broken N1-H4; formed N1-P3, H4-C2
Ea = 22.2 kcal/mol, energy change -9.2 kcal/mol

C[P:3](C)(C)=[CH2:2].NCC1C[CH2:1]1>>C[P:3](C)(C)([CH:1]1CC1CN)[CH3:2]
broken C1-H4; formed C1-P3, H4-C2
Ea = 39.8 kcal/mol, energy change 5.4 kcal/mol

C1CC1C[NH2:1].C=[P:2](C)(C)[CH3:3]>>C=[P:2](C)(C)[NH:1]CC1CC1.[CH4:3]
broken N1-H4, P2-C3; formed N1-P2, H4-C3
Ea = 68.9 kcal/mol, energy change -12.4 kcal/mol

CN(C)C[NH2:1].C[P:3](C)(C)=[CH2:2]>>CN(C)C[NH:1][CH3:2].C[P:3](C)C
broken N1-H4, C2-P3; formed N1-C2, H4-C2
Ea = 56.5 kcal/mol, energy change -19.5 kcal/mol

C[P:3](C)(C)=[CH2:2].NC[NH2:1]>>C[P:3](C)(C)([NH:1]CN)[CH3:2]
broken N1-H4; formed N1-P3, H4-C2
Ea = 20.1 kcal/mol, energy change -8.8 kcal/mol

C[P:3](C)(C)=[CH2:2].N[CH2:1]N>>C[P:3](C)(C)([CH:1](N)N)[CH3:2]
broken C1-H4; formed C1-P3, H4-C2
Ea = 42.7 kcal/mol, energy change 4.0 kcal/mol

C=[P:2](C)(C)[CH3:3].N[CH2:1]N>>C=[P:2](C)(C)[CH:1](N)N.[CH4:3]
broken C1-H4, P2-C3; formed C1-P2, H4-C3
Ea = 95.8 kcal/mol, energy change -3.0 kcal/mol